Isomers, calculated energies in kcal/mol (gas phase, electronic energies; best shapes found; ±0.8 kcal/mol)

Cc1sc(Br)cc1N < C=C1SC(Br)C=C1N < C=C1SC=CC1(N)Br < NC(/C=C/Br)=C1\CS1
0.0, 9.0, 14.5, 39.0

N#CCN1C(=O)CC(=O)NC1=O < N#CCN1C(=O)CC(O)=NC1=O < N=C1CN2C(=O)CC(=O)N=C2O1 < CC(=O)N(CC#N)C(=O)N=C=O < N#CCN(C(N)=O)C(=O)C=C=O < N#CCNC(=O)NC(=O)C=C=O < N#CCN(C(=N)O)C(=O)C=C=O
0.0, 13.1, 19.3, 20.0, 30.2, 35.4, 47.7

C1=CC2CCCN2C1 < C=CCC1C=NCC1 < C1=NCCC1C1CC1 < C=CCN1C=CCC1
0.0, 4.6, 10.1, 14.9

CC(O)COP(=O)(O)O < CC1COP(O)(O)(O)O1 < C[C@H](O)[C@H]1OP1(O)(O)O
0.0, 10.0, 53.1

COP(=O)(CC(O)CC#N)OC < COP1(O)(OC)CC(CC#N)O1 < COP(=O)(OC)[C@H]1C(=N)C[C@@H]1O < COP1(O)(OC)CC1(O)CC#N
0.0, 24.4, 24.9, 63.0

CC(=O)N1C(=O)CC(=O)NC1=O < O=CCN1C(=O)CC(=O)NC1=O < O=CCOC1=NC(=O)NC(=O)C1 < O=C1CC(=O)N(C2CO2)C(=O)N1 < O=CCOC1=NC(=O)CC(=O)N1 < O=C1CC(=O)OC/C=N\C(=O)N1 < O=C1CC(O)=NC(=O)N1C1CO1 < O=C1CC(=O)N(C2CO2)C(O)=N1 < O=C1CC(=O)O/C(=N\C2CO2)N1
0.0, 4.4, 25.5, 29.9, 31.7, 38.8, 43.6, 48.2, 52.2